Easiest reactions found, calculated (gas phase, no zero-point energy; machine-learned potential)

{"reactant": "C=N[C@]1(C)CC=C(F)O[C@@H]1N", "reactions_kcal_mol": [{"product": "C=NC(C)(C=N)CCC(=O)F", "barrier": 33, "reaction_energy": -7, "error": 1}]}

{"reactant": "CC1CC(C(=S)C#N)=CO1", "reactions_kcal_mol": [{"product": "C/C=C\\C(C=O)=C(/S)C#N", "barrier": 46, "reaction_energy": 10, "error": 1}, {"product": "CC/C=C(\\C=O)C(=S)C#N", "barrier": 60, "reaction_energy": 12, "error": 1}, {"product": "C/C=C\\C(C=O)C(=S)C#N", "barrier": 70, "reaction_energy": 19, "error": 1}, {"product": "C=CCC(C=O)C(=S)C#N", "barrier": 70, "reaction_energy": 20, "error": 1}]}

{"reactant": "C=C1[C@H]2CS[C@]1(Br)S2", "reactions_kcal_mol": [{"product": "BrC1=C2CSC2CS1", "barrier": 26, "reaction_energy": -6, "error": 2, "type": "[1,3] shift of a group"}, {"product": "Br[C@]12C[C@]13S[C@@H]3CS2", "barrier": 38, "reaction_energy": 11, "error": 2}]}